Isomers by computed energy, eV (electronic energies, gas phase; best shapes found; from a machine-learned potential, ±0.018 eV)

C/N=C/CCF  0.00
C=CC(F)NC  0.01
CN/C=C/CF  0.09
CN[C@@H]1C[C@H]1F  0.69